Isomers by computed energy, kcal/mol (gas phase, electronic energies; best shapes found; ±0.6 kcal/mol)

C[C@@H]1CCC(=O)[C@H]1C  0
C[C@@H]1CCC[C@@H]1C=O  10
CC1=CCOCC1C  22
C=C[C@@H](C)[C@H](C)C=O  26

C/N=C(\C)C(C)CPC  0
CN/C(C)=C(/C)CPC  3
CNC(C)C1(C)CPC1  6

FCOCN1CO1  0
FCON1COC1  1
FOCN1COC1  48

C/C(=C\CN)C(=O)F  0
CC(=C=O)C(F)CN  19
C[C@@]1(C=O)[C@H](N)[C@H]1F  27

CC1CC=CC(F)=N1  0
CC1=NC(F)=CCC1  2
CC1C=C(F)N=CC1  7
CC1C=CC=C(F)N1  7
CC1=N[C@@]2(F)C[C@H]2C1  14
C=C/C=C(F)\N=C\C  20
C=C/C=C(F)\N=C/C  25

CC1=CN=C(C#N)C1  0
CC1[C]NC(C#N)=C1  37
CC1=CC(C#N)N[C]1  37
C=C(C#N)NC#CC  40
CC1=[C-][NH+]=C(C#N)C1  55

CC(C)(C)C(=S)CCO  0
CC(C)(C)C1CCOS1  4
CC(C)(C)/C(S)=C/CO  4

C/C=C/C(=O)S  0
C=C(C)C(=O)S  0
C/C=C/C(O)=S  1
C=C(C)C(O)=S  2
CC1=CC1(O)S  46
CC1(S)C=C1O  51

O=C1CCSO1  0
O=CO/C=C\S  8
O=COC1CS1  9
O=C1COSC1  18
O=CC1CS1=O  31
C1SO[C@@H]2O[C@H]12  38

CC(=O)C(C)PC=O  0
CC(=O)C(C)P1CO1  0
C/C(O)=C(\C)P1CO1  8
CC(=O)/C(C)=P/CO  10